Ring closure (ring of 5), calculated (gas phase, electronic energies; closed-shell steps only; from a machine-learned potential)

reaction energy, barrier in kJ/mol
CC(=O)OCC(N)[O-] | C[C@]1([O-])[NH2+][C@@H]([O-])CO1 | +50 ± 2 | 53 ± 2
C#CN(C(=O)O)c1ccc(C#N)cc1 | N#Cc1ccc(-[n+]2[c-]coc2O)cc1 | +115 ± 4 | 136 ± 4
C#CC/C([CH2+])=C/CO | C#CCC1=CC[OH+]C1 | -69 ± 1 | 46 ± 1
C=CNC(=S)C(=O)O | [O-]/C(O)=C1\[NH+]=CCS1 | +79 ± 2 | 141 ± 3
C#CNC(=O)O | Oc1[nH+][c-]co1 | +130 ± 2 | 144 ± 2
CCC#CC(=C=S)SN=O | CCC1=C=C(SN=O)[C]S1 | +161 ± 3 | 289 ± 3